Calculated barriers (gas phase, no zero-point energy; closed-shell steps only)

Start: C=C(N)[CH-]c1cccs1
- [CH-]=C([NH3+])[CH-]c1cccs1: activation energy 75.1 ± 0.7 kcal/mol
Start: CC1=C(N)CCP1
- C[C@@H]1P2CC[C@@]12N: activation energy 53.1 ± 2.1 kcal/mol
- C=C1PCCC1=N.[H][H]: activation energy 66.1 ± 0.5 kcal/mol
- C/C=C(/N)C(C)=P: activation energy 86.5 ± 0.5 kcal/mol
- CC1=PCCC1N: activation energy 87.8 ± 2.1 kcal/mol